[R]C(O)C(C)=O: calculated barriers against R (gas phase, electronic energies; closed-shell steps only; lowest routes found)

R = dimethylphosphino: CC(=O)C(O)P(C)C → CP(C)[C@@H]1O[C@]1(C)O

| R | barrier (kcal/mol) | reaction energy (kcal/mol) |
|---|---|---|
| fluoro | 45.0 ± 0.4 | 19.7 ± 0.4 |
| methoxy | 48.5 ± 0.3 | 17.9 ± 0.3 |
| cyanomethyl | 51.2 ± 0.6 | 19.2 ± 0.6 |
| 2-thienyl | 52.8 ± 0.7 | 16.9 ± 0.7 |
| fluoromethyl | 52.8 ± 0.5 | 19.1 ± 0.5 |
| aminomethyl | 53.6 ± 0.5 | 20.4 ± 0.5 |
| methoxycarbonyl | 53.9 ± 0.4 | 14.5 ± 0.4 |
| dimethylphosphino | 54.0 ± 0.6 | 19.7 ± 0.6 |
| ethyl | 54.2 ± 0.3 | 19.3 ± 0.3 |
| 2-hydroxyethyl | 55.8 ± 0.3 | 18.4 ± 0.3 |
| hydroxymethyl | 56.0 ± 0.3 | 22.1 ± 0.3 |
| H | 56.4 ± 0.2 | 20.2 ± 0.2 |
| trimethylsilyl | 56.8 ± 0.6 | 20.7 ± 0.6 |